Retro-[2+2] cycloaddition, calculated (gas phase, electronic energies; products apart; closed-shell steps only)

(barrier, reaction energy; kcal/mol)
C=C(F)C1(CC)C=NC1=S | C#N.C=C(F)C(=C=S)CC | 50.3 ± 2.1 | +2.8 ± 0.7
COC1(C)NN(SC[SiH3])C1=S | COC(C)=N.[SiH3]CSN=C=S | 38.1 ± 2.1 | -24.7 ± 0.8
C=C=NCN1[C@@H](Cl)O[C@]1(F)Br | C=C=NC/N=C\Cl.O=C(F)Br | 34.1 ± 0.8 | -2.6 ± 0.8
CCN1CC(Cl)C1=O | C=CCl.CCN=C=O | 59.8 ± 0.6 | +13.0 ± 0.6
C/C=N/[C@@H]1C[C@@](C)(N)O1 | C=C/N=C/C.CC(N)=O | 51.6 ± 0.6 | -3.1 ± 0.6
C[C@@H]1[C@H](F)N[C@]1(C)F | C/C=C\F.CC(=N)F | 85.4 ± 0.6 | +16.0 ± 0.6
C=C=NCN1[C@@H](Cl)O[C@]1(F)Br | C=C=NC/N=C(\F)Br.O=CCl | 47.6 ± 0.8 | +6.2 ± 0.8
CS[C@@H]1NP[C@H]1Cl | CSC=N.P=CCl | 69.8 ± 2.1 | +23.6 ± 0.5
O=C(Cl)[C@@]1(O)O[C@@H]2C[C@@H]21 | C1=CC1.O=C(O)C(=O)Cl | 66.8 ± 0.6 | +20.0 ± 0.6
CO[C@@H](F)[C@]1(C)C[C@@H](C)C1 | C=C(C)C(F)OC.C=CC | 69.3 ± 2.1 | +23.8 ± 0.7
C=C1O[C@@](C)(OCC)[C@@]1(C)S | C=C=O.CCO/C(C)=C(/C)S | 39.7 ± 0.8 | +15.2 ± 0.8
CC1(C)NCC1=O | C=C=O.CC(C)=N | 54.2 ± 0.5 | +11.1 ± 0.5